Computed reactions, easiest found (electronic energies, gas phase; relative to separate molecules; products apart, ions in contact; closed-shell steps only; machine-learned potential)

reactant: CC1=C=CC[C@@H](C)[C@@H]1C
product: C.CC1=CC(C)CC#C1
reaction energy: 33 ± 1 kcal/mol
barrier: 94 ± 1 kcal/mol

reactant: CC1=C=CC[C@@H](C)[C@@H]1C
product: C.C[C@@H]1C#CC=C[C@H]1C
reaction energy: 34 ± 1 kcal/mol
barrier: 95 ± 2 kcal/mol

reactant: CNO/C(C)=C(/S)C(C)C
product: C[N-]OC(C)C(=[SH+])C(C)C
reaction energy: 41 ± 2 kcal/mol
barrier: 65 ± 2 kcal/mol

reactant: BO.C=C(C)CBr
product: CC(CBr)CBO
reaction energy: -33 ± 1 kcal/mol
barrier: 13 ± 1 kcal/mol

reactant: BO.C=C(C)CBr
product: CC(C)(BO)CBr
reaction energy: -31 ± 1 kcal/mol
barrier: 16 ± 1 kcal/mol

reactant: BO.C=C(C)CBr
product: C/C(=C/BO)CBr.[H][H]
reaction energy: -1 ± 1 kcal/mol
barrier: 39 ± 1 kcal/mol

reactant: BO.C=C(C)CBr
product: C=C(C)C(Br)BO.[H][H]
reaction energy: 0 ± 1 kcal/mol
barrier: 43 ± 1 kcal/mol

reactant: BO.C=C(C)CBr
product: C=C(CBr)CBO.[H][H]
reaction energy: 2 ± 1 kcal/mol
barrier: 45 ± 1 kcal/mol

reactant: BO.C=C(C)CBr
product: BOC(C)(C)CBr
reaction energy: -16 ± 1 kcal/mol
barrier: 46 ± 1 kcal/mol

reactant: BrCBr.C#[N+][O-]
product: O/N=C\C(Br)Br
reaction energy: -33 ± 1 kcal/mol
barrier: 48 ± 1 kcal/mol

reactant: BrCBr.C#[N+][O-]
product: O=[N+]=CCBr.[Br-]
reaction energy: 17 ± 2 kcal/mol
barrier: 58 ± 1 kcal/mol

reactant: C#[N+][O-].FC(F)(F)CBr
product: O/N=C\C(Br)C(F)(F)F
reaction energy: -31 ± 1 kcal/mol
barrier: 50 ± 1 kcal/mol

reactant: C#[N+][O-].FC(F)(F)CBr
product: FC(F)(F)CO/N=C\Br
reaction energy: -23 ± 1 kcal/mol
barrier: 53 ± 1 kcal/mol

reactant: C#[N+][O-].FC(F)(F)CBr
product: O=NC(Br)CC(F)(F)F
reaction energy: -18 ± 1 kcal/mol
barrier: 63 ± 2 kcal/mol

reactant: C#[N+][O-].FC(F)(F)CBr
product: FC(F)(F)CBr.[C-]#[N+]O
reaction energy: 15 ± 1 kcal/mol
barrier: 72 ± 1 kcal/mol

reactant: N#CCBr.NO
product: N#CC[NH2+]O.[Br-]
reaction energy: -11 ± 1 kcal/mol
barrier: 46 ± 1 kcal/mol

reactant: N#CCBr.NO
product: N=C(CBr)NO
reaction energy: -16 ± 1 kcal/mol
barrier: 48 ± 1 kcal/mol

reactant: N#CCBr.NO
product: N=C(CBr)ON
reaction energy: -15 ± 1 kcal/mol
barrier: 50 ± 1 kcal/mol

reactant: N#CCBr.NO
product: ONN[C]CBr
reaction energy: 38 ± 1 kcal/mol
barrier: 73 ± 2 kcal/mol

reactant: C#[N+][O-].NCBr
product: C=N.O/N=C\Br
reaction energy: -4 ± 1 kcal/mol
barrier: 15 ± 1 kcal/mol

reactant: C#[N+][O-].NCBr
product: O/N=C\NCBr
reaction energy: -31 ± 1 kcal/mol
barrier: 21 ± 1 kcal/mol

reactant: C#[N+][O-].NCBr
product: NCO/N=C\Br
reaction energy: -22 ± 1 kcal/mol
barrier: 25 ± 1 kcal/mol

reactant: C#[N+][O-].NCBr
product: C#N.C=N.OBr
reaction energy: 5 ± 1 kcal/mol
barrier: 54 ± 1 kcal/mol

reactant: NCC1=C(Br)COC1N
product: N=C/C(CN)=C(/Br)CO
reaction energy: 9 ± 1 kcal/mol
barrier: 51 ± 1 kcal/mol

reactant: NCC1=C(Br)COC1N
product: N.NCc1cocc1Br
reaction energy: 5 ± 1 kcal/mol
barrier: 64 ± 1 kcal/mol

reactant: NCC1=C(Br)COC1N
product: C=C(Br)C(CN)C(N)=O
reaction energy: -19 ± 1 kcal/mol
barrier: 69 ± 2 kcal/mol

reactant: NCC1=C(Br)COC1N
product: NCC1=C[C@@H](Br)O[C@@H]1N
reaction energy: -5 ± 1 kcal/mol
barrier: 79 ± 2 kcal/mol

reactant: NCC1=C(Br)COC1N
product: NC[C@@]12N[C@@H]1OC[C@H]2Br
reaction energy: 14 ± 1 kcal/mol
barrier: 80 ± 1 kcal/mol